Computed reactions, easiest found (gas phase, no zero-point energy; products apart, ions in contact; closed-shell steps only; from a machine-learned potential)

{
 "reactant": "C[C@H]1[C@H](C)N(C)[C@@H]1C",
 "reactions_kj_mol": [
  {
   "product": "C/C=C/C.C/C=N/C",
   "reaction_energy": 61,
   "barrier": 272,
   "error": 9,
   "type": "retro-[2+2] cycloaddition"
  },
  {
   "product": "C=C[C@H](C)[C@@H](C)NC",
   "reaction_energy": 10,
   "barrier": 385,
   "error": 2
  }
 ]
}

{
 "reactant": "C[C@H]1NN=C(OO)[C@@]1(O)Br",
 "reactions_kj_mol": [
  {
   "product": "C[C@H]1[NH+]=NC(=O)[C@@]1(O)Br.[OH-]",
   "reaction_energy": 19,
   "barrier": 52,
   "error": 9,
   "type": "dissociation"
  },
  {
   "product": "Br.CC1NN=C(OO)C1=O",
   "reaction_energy": 38,
   "barrier": 111,
   "error": 3,
   "type": "loss of hydrogen bromide"
  },
  {
   "product": "Cc1[nH]nc(OO)c1Br.O",
   "reaction_energy": -32,
   "barrier": 291,
   "error": 3,
   "type": "loss of water"
  },
  {
   "product": "CC(N/N=C/OO)C(=O)Br",
   "reaction_energy": 9,
   "barrier": 348,
   "error": 3
  }
 ]
}

{
 "reactant": "NCCO[N+](=O)[O-]",
 "reactions_kj_mol": [
  {
   "product": "NCC=O.O=NO",
   "reaction_energy": -76,
   "barrier": 193,
   "error": 2
  },
  {
   "product": "C=O.C=[NH2+].O=N[O-]",
   "reaction_energy": 196,
   "barrier": 203,
   "error": 9
  },
  {
   "product": "C=CN.O=[N+]([O-])O",
   "reaction_energy": 53,
   "barrier": 213,
   "error": 2
  }
 ]
}

{
 "reactant": "N#C[C@H](Br)C[C@@H]1CO1",
 "reactions_kj_mol": [
  {
   "product": "Br.N#C/C=C/C1CO1",
   "reaction_energy": 63,
   "barrier": 252,
   "error": 9,
   "type": "loss of hydrogen bromide"
  },
  {
   "product": "N#CC(Br)/C=C/CO",
   "reaction_energy": -40,
   "barrier": 260,
   "error": 2
  },
  {
   "product": "N#CC(Br)CCC=O",
   "reaction_energy": -97,
   "barrier": 266,
   "error": 9
  },
  {
   "product": "N#CC(Br)/C=C\\CO",
   "reaction_energy": -33,
   "barrier": 276,
   "error": 2
  }
 ]
}